Substitution at carbon, calculated barrier and reaction energy (gas phase, electronic energies; relative to the pair in contact; products in contact; closed-shell steps only; from a machine-learned potential, ±0.6 kcal/mol)

barrier, reaction energy in kcal/mol
- CS/C=C/C#N.[OH-] → CO.N#C/C=C/[S-]: 20.2, -25.6
- CC#C/C=C\C#N.[Cl-] → CCl.[C-]#C/C=C\C#N: 104.9, 50.9
- CC(C)/C=C\C#N.[N-]=[N+]=[N-] → CC(C)/C=C/N=[N+]=[N-].[C-]#N: 72.1, 23.7
- C=CC/C=C/C#N.[Br-] → C=CC/C=C\Br.[C-]#N: 73.5, 45.9
- N#C/C=C\C1CC1.[Br-] → Br/C=C/C1CC1.[C-]#N: 83.0, 51.3
- CC(=O)[O-].N#C/C=C\CC#N → CC(=O)OCC#N.[CH-]=CC#N: 102.5, 60.2
- N#C/C=C/Oc1ccccc1.[Cl-] → N#C/C=C/Cl.[O-]c1ccccc1: 33.0, 24.1
- N#C/C=C/CC(=O)O.[Br-] → O=C(O)C/C=C\Br.[C-]#N: 74.2, 47.2
- C=[N+]([O-])[O-].O=CCCCl → C=[N+]([O-])OCCC=O.[Cl-]: 19.0, -8.4
- COC(=O)/C=C\C#N.[Br-] → CBr.N#C/C=C\C(=O)[O-]: 67.0, 13.1
- C=CC/C=C\C#N.[Cl-] → C=CC/C=C/Cl.[C-]#N: 74.3, 40.3
- N#C/C=C\O.[Br-] → O/C=C/Br.[C-]#N: 69.5, 35.9
- N#C/C=C\C#N.[Br-] → N#C/C=C/Br.[C-]#N: 76.7, 48.3
- C[Si](C)(C)/C=C\C#N.[Br-] → C[Si](C)(C)/C=C/Br.[C-]#N: 68.6, 41.2
- C#C/C=C\C#N.[Br-] → N#C/C=C/Br.[C-]#C: 91.8, 68.9